Calculated reactions (gas phase, no zero-point energy; products apart; from a machine-learned potential, ±0.5 kcal/mol)

C[CH:1]([NH2:2])[N:3](C)[CH2:4][F:5] → C[CH:1]=[NH:2].C[N:3]=[CH2:4].[FH:5] (fragmentation): broken C1-N3, N2-H6, C4-F5; formed F5-H6; barrier 36 kcal/mol; ΔE = +32 kcal/mol

C[CH:1]([NH2:2])[N:3](C)CF → C[CH:1]=[NH:2].C[NH:3]CF (fragmentation): broken C1-N3, N2-H4; formed N3-H4; barrier 61 kcal/mol; ΔE = +17 kcal/mol

CN(CF)[CH:2]([CH3:1])[NH2:3] → CN(CF)[CH:2]=[CH2:1].[NH3:3] (loss of ammonia): broken C1-H4, C2-N3; formed N3-H4; barrier 72 kcal/mol; ΔE = +15 kcal/mol

CN(CF)[CH:2]([CH3:1])[NH2:3] → CN(CF)[CH:2]=[NH:3].[CH4:1] (loss of methane): broken C1-C2, N3-H4; formed C1-H4; barrier 96 kcal/mol; ΔE = +8 kcal/mol

CC(N)[N:1]([CH3:2])[CH2:3][F:4] → CC(N)[N:1]=[CH2:3].[CH3:2][F:4] (loss of fluoromethane): broken N1-C2, C3-F4; formed C2-F4; barrier 96 kcal/mol; ΔE = +22 kcal/mol